Lowest calculated barriers found (gas phase, electronic energies; products apart; closed-shell steps only; from a machine-learned potential)

O=C1CCC2C=C2C1=O
  O=C=C1C=CCCC1=O   ΔE = -52.2 ± 0.4 kcal/mol, barrier 34.3 ± 2.0 kcal/mol
  O=C1CC[C@@]23C=C2[C@@]13O   ΔE = 27.2 ± 0.4 kcal/mol, barrier 83.0 ± 0.5 kcal/mol
CO[SiH2]CC(C)(CCO)NO
  CC[C@@]1(C)C[Si@@H](OC)ON1.O   ΔE = -39.1 ± 0.8 kcal/mol, barrier 79.5 ± 0.8 kcal/mol  (loss of water)
  C=O.CO[SiH2]CC(C)(C)NO   ΔE = 16.6 ± 0.8 kcal/mol, barrier 89.8 ± 0.8 kcal/mol  (loss of formaldehyde)
  C/C(CCO)=N/O.CO[SiH2]C   ΔE = 3.4 ± 0.8 kcal/mol, barrier 95.5 ± 0.8 kcal/mol
CC(=O)/C=C(/C)C(C)(N)N
  CC(=N)/C(C)=C\C(C)=O.N   ΔE = 9.3 ± 0.7 kcal/mol, barrier 52.8 ± 0.7 kcal/mol  (loss of ammonia)
  C.CC1=CC(=O)NC1(C)N   ΔE = -16.2 ± 0.7 kcal/mol, barrier 66.4 ± 0.7 kcal/mol  (loss of methane)
  C/C=C/C(C)=O.CC(=N)N   ΔE = 5.4 ± 0.7 kcal/mol, barrier 76.0 ± 2.1 kcal/mol
C[SiH2][C@@]1(C)NC[C@@H](C)[C@H]1C
  C[SiH-][C@@]1(C)[NH2+]C[C@@H](C)[C@H]1C   ΔE = 45.7 ± 0.7 kcal/mol, barrier 52.7 ± 0.7 kcal/mol  ([1,3] hydrogen shift)